Calculated reaction path (gas phase, electronic energies; machine-learned potential, ±0.7 kcal/mol)

NC(N)=C/C(O)=C(/F)CO → N=C(N)/C=C(/O)C(F)CO ([1,5] hydrogen shift)

Start (Å)
N 0.193 -0.327 -1.927
C -0.339 -1.216 -1.003
N -0.358 -2.522 -1.488
C -0.796 -0.882 0.222
C -0.972 0.487 0.690
O -2.248 0.778 1.079
C -0.007 1.416 0.764
F -0.389 2.656 1.192
C 1.456 1.268 0.575
O 2.176 1.398 1.796
H -0.097 -0.543 -2.870
H 0.015 0.638 -1.694
H 0.504 -2.781 -1.943
H -0.617 -3.200 -0.791
H -1.160 -1.668 0.869
H -2.246 1.665 1.455
H 1.838 2.061 -0.065
H 1.655 0.310 0.095
H 1.850 0.722 2.395

Saddle point (Å), 21.6 kcal/mol above the start
N 0.312 -0.350 -1.730
C -0.309 -1.268 -1.001
N -0.657 -2.470 -1.567
C -0.731 -0.993 0.319
C -0.790 0.316 0.759
O -1.679 0.621 1.717
C -0.022 1.363 0.150
F -0.587 2.603 0.478
C 1.453 1.389 0.455
O 1.757 1.537 1.838
H 0.232 -0.504 -2.729
H 0.085 0.736 -1.163
H -0.045 -2.829 -2.277
H -1.013 -3.170 -0.941
H -1.284 -1.747 0.858
H -1.583 1.566 1.897
H 1.893 2.256 -0.034
H 1.910 0.489 0.045
H 1.515 0.719 2.279

Product (Å), -8.2 kcal/mol from the start
N 0.522 -0.641 -1.782
C -0.281 -1.375 -1.097
N -0.746 -2.614 -1.499
C -0.836 -0.933 0.183
C -0.779 0.315 0.675
O -1.349 0.565 1.872
C -0.080 1.492 0.044
F -0.704 2.644 0.537
C 1.390 1.551 0.413
O 1.600 1.490 1.811
H 0.769 -1.098 -2.658
H -0.193 1.472 -1.036
H -0.208 -3.092 -2.199
H -1.135 -3.213 -0.793
H -1.375 -1.660 0.778
H -1.274 1.511 2.040
H 1.784 2.509 0.083
H 1.898 0.749 -0.122
H 1.456 0.587 2.099

Bond lengths, start to saddle to product (Å; atoms in order): N1-H12 1.01, 1.25, 2.35; C7-H12 2.58, 1.46, 1.09